Computed reactions and their energies (electronic energies, gas phase; products apart; closed-shell steps only; from a machine-learned potential, ±0.7 kcal/mol)

C[Si:2](C)(C)[O:1]/C=C\C#[N:3]>>C[Si:2](C)(C)[N:3]=C=CC=[O:1]
broken O1–Si2; formed Si2–N3
reaction energy 17.5 kcal/mol

C[Si:3](C)(C)[O:2]/[CH:1]=C\C#N>>C[SiH:3](C)C.N#CC=[C:1]=[O:2]
broken C1–H4, O2–Si3; formed Si3–H4
reaction energy 51.8 kcal/mol

C[Si:3](C)([O:2]/C=[CH:1]\C#N)[CH3:4]>>C[Si:3](C)=[CH2:4].N#C[CH2:1]C=[O:2]
broken O2–Si3, C4–H5; formed C1–H5
reaction energy 75.8 kcal/mol

C[Si:3](C)([O:2]/[CH:1]=C\C#N)[CH3:4]>>C[Si:3](C)=[O:2].N#C/C=[CH:1]\[CH3:4]
broken C1–O2, Si3–C4; formed C1–C4
reaction energy 34.7 kcal/mol

C[Si:3](C)(C)[O:2]/C=[CH:1]/B(O)O>>C[Si:3](C)(C)[CH:1](C=[O:2])B(O)O
broken O2–Si3; formed C1–Si3
reaction energy 15.3 kcal/mol

C[Si](C)(C)O/C=[CH:1]/[B:2](O)[OH:3]>>C[Si](C)(C)OC=[CH2:1].O[B:2]=[O:3]
broken C1–B2, O3–H4; formed C1–H4
reaction energy 31.4 kcal/mol

C[Si:3](C)(C)[O:2]/[CH:1]=C/B(O)O>>C[SiH:3](C)C.OB(O)C=[C:1]=[O:2]
broken C1–H4, O2–Si3; formed Si3–H4
reaction energy 41.0 kcal/mol

C[Si](C)(C)O/[CH:2]=[CH:1]/B(O)[OH:3]>>C[Si](C)(C)O[CH2:2][CH:1]1B(O)[O:3]1
broken O3–H4; formed C1–O3, C2–H4
reaction energy 39.5 kcal/mol

C[Si](C)(C)[O:3]/[CH:2]=[CH:1]/[B:4](O)[OH:5]>>C[Si](C)(C)[OH:3].O[B:4]=[O:5].[CH:1]#[CH:2]
broken C1–B4, C2–O3, O5–H6; formed O3–H6
reaction energy 61.7 kcal/mol

C[Si](C)(O/[CH:2]=[CH:1]/B(O)O)[CH3:3]>>C[Si]1(C)O[CH2:2][CH:1](B(O)O)[CH2:3]1
broken C3–H4; formed C1–C3, C2–H4
reaction energy -1.6 kcal/mol

C[Si:3](C)([O:2]/C=[CH:1]/[SiH3])[CH3:4]>>C[Si:3](C)=[CH2:4].[SiH3][CH2:1]C=[O:2]
broken O2–Si3, C4–H5; formed C1–H5
reaction energy 71.0 kcal/mol

C[Si](C)(C)O/C=[CH:1]/[SiH3:2]>>C[Si](C)(C)/[O+]=C/[CH2:1][SiH2-:2]
broken Si2–H3; formed C1–H3
reaction energy 31.6 kcal/mol

C[Si](C)(C)[O:3]/[CH:2]=[CH:1]/[SiH3]>>C[Si](C)(C)[OH:3].[SiH3][C:1]#[CH:2]
broken C1–H4, C2–O3; formed O3–H4
reaction energy 24.3 kcal/mol

C[Si:2](C)([O:1]/C=C/[SiH3])[CH3:3]>>C[Si:2](C)=[CH2:3].[SiH3]/C=C/[OH:1]
broken O1–Si2, C3–H4; formed O1–H4
reaction energy 77.2 kcal/mol

C[Si](C)(O/[CH:2]=[CH:1]/[SiH3])[CH3:3]>>C[Si]1(C)O[CH2:2][CH:1]([SiH3])[CH2:3]1
broken C3–H4; formed C1–C3, C2–H4
reaction energy -6.5 kcal/mol

CC(=O)[NH:2]/C=[CH:1]/O[Si](C)(C)C>>CC(=O)/[N:2]=C\[CH2:1]O[Si](C)(C)C
broken N2–H3; formed C1–H3
reaction energy 6.4 kcal/mol

CC(=O)[NH:2]/C=[CH:1]/O[Si](C)(C)C>>CC(=O)/[N:2]=C/[CH2:1]O[Si](C)(C)C
broken N2–H3; formed C1–H3
reaction energy 8.4 kcal/mol

CC(=O)N/[CH:1]=[CH:2]/[O:3][Si](C)(C)C>>CC(=O)N[C:1]#[CH:2].C[Si](C)(C)[OH:3]
broken C1–H4, C2–O3; formed O3–H4
reaction energy 32.1 kcal/mol

C[Si](C)(C)O/[CH:1]=C/[NH:2][C:3](C)=[O:4]>>C[Si](C)(C)O[C@@H:1]1C=[N:2][C@@H:3](C)[O:4]1
broken N2–H5; formed C1–O4, C3–H5
reaction energy 5.3 kcal/mol

C[Si](C)(C)O/C=C/[NH:1][C:2](=O)[CH3:3]>>C[Si](C)(C)O/C=C/[N:1]=[C:2]=O.[CH4:3]
broken N1–H4, C2–C3; formed C3–H4
reaction energy 14.9 kcal/mol

C[Si:3](C)(C)[O:2]/[CH:1]=C/OC(F)(F)F>>C[SiH:3](C)C.FC(F)(F)OC=[C:1]=[O:2]
broken C1–H4, O2–Si3; formed Si3–H4
reaction energy 60.5 kcal/mol

C[Si](C)(C)[O:2]/C=[CH:1]/OC(F)(F)F>>C[Si](C)(C)[OH+:2]/C=[C-:1]/OC(F)(F)F
broken C1–H3; formed O2–H3
reaction energy 75.7 kcal/mol

C[Si:1](O/C=C/OC(F)(F)F)([CH3:2])[CH3:3]>>C[Si:1](O/C=C/OC(F)(F)F)=[CH2:2].[CH4:3]
broken Si1–C3, C2–H4; formed C3–H4
reaction energy 55.3 kcal/mol

C[Si](C)(C)O/C=C/[c:1]1[cH:2]cc[s:3]1>>C[Si](C)(C)O/C=C/[CH:1]=[C:2]=CC=[S:3]
broken C1–S3, C2–H4; formed C1–H4
reaction energy 47.8 kcal/mol

C[Si](C)(C)O/C=[CH:1]/c1cc[cH:2]s1>>C[Si](C)(C)OC=[C:1]=C1C=C[CH2:2]S1
broken C1–H3; formed C2–H3
reaction energy 33.6 kcal/mol

C[Si](C)(C)O/[CH:1]=C/[CH2:2][C:3]#[CH:4]>>C[Si](C)(C)O[CH:1]1C=[CH:2][CH:3]=[CH:4]1
broken C2–H5; formed C1–C4, C3–H5
reaction energy -27.1 kcal/mol

C[Si](C)(C)O/C=C/[CH2:1][C:2]#[CH:3]>>C[Si](C)(C)O/C=C/[CH:1]1[CH:2]=[CH:3]1
broken C1–H4; formed C1–C3, C2–H4
reaction energy 19.5 kcal/mol

C[Si](C)(C)O/[CH:2]=[CH:1]/[CH2:3]C#[CH:4]>>C(=[CH2:3])=[CH2:4].C[Si](C)(C)O[C:2]#[CH:1]
broken C1–C3, C2–H5; formed C4–H5
reaction energy 42.0 kcal/mol

C[Si](C)(C)O/[CH:2]=[CH:1]/C[C:3]#[CH:4]>>C[Si](C)(C)O[C@H:2]1[C@:1]23C[C@@:3]21[CH2:4]3
broken C1–H5; formed C1–C3, C1–C4, C2–C3, C4–H5
reaction energy 20.9 kcal/mol

C[Si](C)(C)O/[CH:1]=C/C[C:2]#[CH:3]>>C[Si](C)(C)O[C:1]1=CC[C:2]1=[CH2:3]
broken C1–H4; formed C1–C2, C3–H4
reaction energy -11.4 kcal/mol

C[Si](C)(C)O/C=C\c1ccc([NH2:2])[cH:1]c1>>C[Si](C)(C)O/C=C\C1=C[CH2:1]C(=[NH:2])C=C1
broken N2–H3; formed C1–H3
reaction energy 27.3 kcal/mol